Isomers by computed energy, kcal/mol (gas phase, electronic energies; best shapes found; machine-learned potential, ±0.5 kcal/mol)

isomer,energy
CCC(F)NC(C)=O,0
CC(=O)CCC(N)F,9
C=C(O)CCC(N)F,23
CC(=O)C[CH-]C([NH3+])F,87

isomer,energy
CN1C=CC(F)(Cl)NC1,0
C/N=C/C(CN)=C(/F)Cl,14
CN(C=C=C(F)Cl)CN,38

isomer,energy
CC(=O)/C=C\C(C)CC(C)=O,0
CC(=O)C[C@H]1C[C@@H]1CC(C)=O,8
CC(=O)C[C@H]1C[C@@H]1/C=C(/C)O,17
CC(=O)/C=C1\C[C@@H]1C[C@@H](C)O,30
CC1=C[C@H]2C[C@@H]2C[C@@](C)(O)O1,33

isomer,energy
CC/C(C=S)=N/N,0
N/N=C1/CCC1S,5
NNC1=CCC1S,15
N=N[C]CCCS,24